Lowest calculated barriers found (gas phase, no zero-point energy; reactants and products apart; closed-shell steps only; machine-learned potential)

**C=CC/C=C/Br.CNC=N**

| product | reaction energy (kcal/mol) | barrier (kcal/mol) |
|---|---|---|
| CNC(N)C/C=C/C=C/Br | -15.4 ± 0.7 | 33.7 ± 0.7 |
| C/N=C\NC(C)C/C=C/Br | -14.9 ± 0.7 | 45.8 ± 0.7 |
| C=CCCC(Br)N/C=N\C | -17.2 ± 0.7 | 49.6 ± 0.7 |
| CNCNC/C=C/C=C/Br | -5.2 ± 0.7 | 53.1 ± 0.7 |
| C=CCC(CBr)N(C)C=N | -19.8 ± 0.7 | 54.8 ± 0.7 |
| CN[C@H]1C=CC[C@@H](CBr)N1 | -29.4 ± 0.7 | 69.7 ± 0.7 |

* * *

**CN1C=N[C@H]2CS[C@@H]1C2**

| product | reaction energy (kcal/mol) | barrier (kcal/mol) |
|---|---|---|
| C=CSC/C=N\C=N\C | 37.9 ± 0.7 | 69.8 ± 0.7 |
| C[NH+]1C=NC2[CH-]C1SC2 | 74.7 ± 0.7 | 81.1 ± 0.6 |
| CN1C=C[C@@H]2CS[C@H]1N2 | 11.9 ± 0.6 | 82.5 ± 0.7 |
| C=N[C@H]1CS[C@@H](N=C)C1 | 26.6 ± 0.6 | 91.5 ± 2.2 |
| C#N.C/N=C/CCC=S | 43.5 ± 0.7 | 107.8 ± 0.7 |

* * *

**C=CC(N)=C=C(F)C#CC**

| product | reaction energy (kcal/mol) | barrier (kcal/mol) |
|---|---|---|
| C=CC(=N)C#CC#CC.F | 1.9 ± 0.7 | 28.7 ± 0.7 |
| CC#CC#C/C(N)=C\CF | -6.8 ± 0.7 | 47.3 ± 0.7 |

* * *

**C=C(C)ON=C=C=C=O**

| product | reaction energy (kcal/mol) | barrier (kcal/mol) |
|---|---|---|
| CC(=O)CC(=C=O)C#N | -77.9 ± 0.6 | 12.6 ± 0.7 |
| C#CC.O=C=C=CN=O | 45.6 ± 2.1 | 75.2 ± 0.7 |

* * *

**C/C=N/C(O)Cl.OC1C=C1CCl**

| product | reaction energy (kcal/mol) | barrier (kcal/mol) |
|---|---|---|
| C[C@H](/N=C(\O)Cl)[C@@H]1[C@@H](O)[C@H]1CCl | -49.2 ± 0.8 | 25.4 ± 0.8 |

* * *

**CC1(F)S/C1=C\N**

| product | reaction energy (kcal/mol) | barrier (kcal/mol) |
|---|---|---|
| C/C(F)=C(\[S-])C=[NH2+] | -3.4 ± 0.5 | 15.8 ± 0.5 |
| C/C(F)=C(/[S-])C=[NH2+] | -0.1 ± 0.5 | 21.9 ± 2.1 |
| C/C(F)=C(\S)C=N | -8.9 ± 0.5 | 45.2 ± 0.5 |
| C=C1S/C1=C\N.F | 20.9 ± 0.5 | 63.3 ± 0.5 |

* * *

**COC1CNNC1**

| product | reaction energy (kcal/mol) | barrier (kcal/mol) |
|---|---|---|
| C1=CNNC1.CO | 15.8 ± 0.5 | 76.9 ± 0.5 |
| C.C=NNCC=O | 8.4 ± 0.5 | 83.2 ± 0.5 |
| C1NN2CC12.CO | 48.0 ± 0.5 | 85.7 ± 2.1 |
| C=NNC[CH-][OH+]C | 84.0 ± 0.5 | 99.6 ± 0.5 |

* * *

**N=CC(Cl)/C=N/C#CCC=O**

| product | reaction energy (kcal/mol) | barrier (kcal/mol) |
|---|---|---|
| N=C[C@H](Cl)[C@H]1N=C=C2C[C@@H]2O1 | 36.3 ± 0.8 | 47.6 ± 0.8 |
| N=CC(Cl)/C=N/c1ccco1 | -39.2 ± 0.8 | 52.3 ± 0.8 |
| N=CC(Cl)/C=N/C1=C=CCO1 | 25.3 ± 0.8 | 58.1 ± 0.8 |
| N=CC(Cl)/C=N/C#C/C=C/O | 4.0 ± 0.8 | 65.3 ± 0.8 |
| N=CC(Cl)CN=C=C=CC=O | 2.2 ± 0.8 | 74.8 ± 0.8 |